Computed reactions and their energies (electronic energies, gas phase; reactants and products apart; closed-shell steps only)

reactant: C=C(P)C(=C)SCN
product: C=C(P)C(C)=S.C=N
reaction energy: 0.76 ± 0.02 eV

reactant: C=C(P)C(=C)SCN
product: NCSC1=C(P)CC1
reaction energy: 0.21 ± 0.02 eV

reactant: C=C(P)C(=C)SCN
product: C=C=C(C)P.NC=S
reaction energy: 0.67 ± 0.02 eV

reactant: C=C(P)C(=C)SCN
product: C=C(P)C(=C)S.C=N
reaction energy: 0.95 ± 0.02 eV

reactant: C=C(P)C(=C)SCN
product: C=C([PH-])/C(C)=[S+]/CN
reaction energy: 1.47 ± 0.09 eV


reactant: CS/C(Br)=C(/O)Br
product: Br.CSC(Br)=C=O
reaction energy: 0.59 ± 0.02 eV


reactant: CN(C)C(N)(O)CF
product: CNC.NC(=O)CF
reaction energy: -0.05 ± 0.02 eV

reactant: CN(C)C(N)(O)CF
product: CN(C)C(=N)CF.O
reaction energy: 0.30 ± 0.02 eV

reactant: CN(C)C(N)(O)CF
product: CN(C)C(=O)CF.N
reaction energy: -0.13 ± 0.02 eV

reactant: CN(C)C(N)(O)CF
product: CNC.N=C(O)CF
reaction energy: 0.48 ± 0.02 eV

reactant: CN(C)C(N)(O)CF
product: CN(C)C1(O)CN1.F
reaction energy: 1.15 ± 0.02 eV


reactant: CC(=N)P(S)C(C)Cl
product: C=CP(S)(Cl)=C(C)N
reaction energy: 0.87 ± 0.02 eV

reactant: CC(=N)P(S)C(C)Cl
product: C=CP(S)C(C)=N.Cl
reaction energy: 0.85 ± 0.02 eV

reactant: CC(=N)P(S)C(C)Cl
product: CC(=N)P=S.CCCl
reaction energy: 0.77 ± 0.02 eV

reactant: CC(=N)P(S)C(C)Cl
product: CC(Cl)P=S.CC=N
reaction energy: 0.88 ± 0.02 eV

reactant: CC(=N)P(S)C(C)Cl
product: C=C(N)P(S)C(C)Cl
reaction energy: 0.14 ± 0.02 eV

reactant: CC(=N)P(S)C(C)Cl
product: C.CC(Cl)P(S)C#N
reaction energy: 0.18 ± 0.02 eV


reactant: CCOSC#N.ClC1=C2[CH-][NH+]12
product: CCOSC1=NC2[C-]3[NH+]2C13Cl
reaction energy: -2.47 ± 0.03 eV


reactant: C=CC(O)N=N.CC(O)/C=C/S
product: C[C@H]([C@@H](C=S)[C@H](C)O)[C@H](O)N=N
reaction energy: -1.12 ± 0.04 eV

reactant: C=CC(O)N=N.CC(O)/C=C/S
product: C=C[C@H](O)NNS/C=C/[C@H](C)O
reaction energy: -0.39 ± 0.04 eV

reactant: C=CC(O)N=N.CC(O)/C=C/S
product: C=C[C@H](N=N)O[C@H](S)C[C@@H](C)O
reaction energy: -0.58 ± 0.04 eV


reactant: CC1CONC1(C)C
product: CC(C=O)C(C)(C)N
reaction energy: -1.40 ± 0.02 eV

reactant: CC1CONC1(C)C
product: C/C=C(\C)NC.C=O
reaction energy: 0.07 ± 0.03 eV

reactant: CC1CONC1(C)C
product: C.CC1=NOCC1C
reaction energy: 0.17 ± 0.02 eV


reactant: NBC(N)SC1CCOCC1
product: N=CBN.SC1CCOCC1
reaction energy: 0.91 ± 0.03 eV

reactant: NBC(N)SC1CCOCC1
product: NBC1CCOCC1.NC=S
reaction energy: 0.32 ± 0.03 eV

reactant: NBC(N)SC1CCOCC1
product: C=C[C@H](CCO)S[C@H](N)BN
reaction energy: 0.72 ± 0.03 eV

reactant: NBC(N)SC1CCOCC1
product: CC[C@H](CC=O)S[C@H](N)BN
reaction energy: 0.10 ± 0.03 eV